Isomers by computed energy, kcal/mol (gas phase, electronic energies; best shapes found; ±0.7 kcal/mol)

COCNC(=O)NB(O)O  0.0
COCN/C(O)=N\B(O)O  21.2
COC[NH2+]C(=O)N=[B-](O)O  40.1
COC/N=C(\[O-])[NH2+]B(O)O  43.4
CO[C@H]1N[C@@]1(O)NB(O)O  45.0